Easiest reactions found, calculated (gas phase, no zero-point energy; products apart, ions in contact; closed-shell steps only)

reaction, barrier, reaction energy (kJ/mol)
O=C1C=COC(F)C1=O>>O=C1C=COC1F.[C-]#[O+]  250 ± 3  -10 ± 3
O=C1C=COC(F)C1=O>>O=C=CC=O.O=C=CF  296 ± 9  178 ± 3
O=C1C=COC(F)C1=O>>O=C1C(O)=C=COC1F  315 ± 3  191 ± 3
O=C1C=COC(F)C1=O>>O=CC(=O)C(=O)/C=C\F  315 ± 3  58 ± 3
[NH3+]CC(F)F>>CC([NH3+])(F)F  287 ± 2  -7 ± 2
[NH3+]CC(F)F>>F.[NH3+]/C=C\F  315 ± 2  54 ± 2
[NH3+]CC(F)F>>[NH3+]C(F)CF  318 ± 2  42 ± 2
[NH3+]CC(F)F>>F[CH+]CF.N  362 ± 2  345 ± 1
[NH3+]CC(F)F>>[H][H].[NH2+]=CC(F)F  381 ± 1  181 ± 1